Computed barriers and reaction energies (electronic energies, gas phase; reactants and products apart; closed-shell steps only; from a machine-learned potential)

CCOC(=O)[C:2](=C=[CH2:1])[N:3]=[NH:4]>>CCOC(=O)[C:2]#C[CH3:1].[N:3]#[N:4]
broken C2-N3, N4-H5; formed C1-H5
activation energy 11.6 ± 0.7 kcal/mol; energy change -56.4 ± 0.7 kcal/mol

C=C=[C:1](C(OCC)=[O:4])[N:2]=[NH:3]>>C=C=[C:1]=C(OCC)[OH:4].[N:2]#[N:3]
broken C1-N2, N3-H5; formed O4-H5
activation energy 22.7 ± 0.7 kcal/mol; energy change -25.0 ± 0.7 kcal/mol

C=[C:1]=C(N=[NH:2])C(=O)OCC>>C=[C:1]1C(C(=O)OCC)=N[NH:2]1
formed C1-N2
activation energy 36.9 ± 0.7 kcal/mol; energy change -10.2 ± 0.7 kcal/mol

CCOC(=O)C(=C=[CH2:1])N=[NH:2]>>CCOC(=O)/C(C#[CH:1])=N/[NH2:2]
broken C1-H3; formed N2-H3
activation energy 37.8 ± 0.7 kcal/mol; energy change -9.9 ± 0.7 kcal/mol

---

CCC1=[C:1](CS)[CH:2]1[OH:3]>>CC/C(=[CH:1]\CS)[CH:2]=[O:3]
broken C1-C2, O3-H4; formed C1-H4
activation energy 39.0 ± 0.6 kcal/mol; energy change -37.3 ± 0.6 kcal/mol

CC[C:1]1=C(CS)[CH:2]1[OH:3]>>CC/[CH:1]=C(\CS)[CH:2]=[O:3]
broken C1-C2, O3-H4; formed C1-H4
activation energy 39.6 ± 0.6 kcal/mol; energy change -38.8 ± 0.6 kcal/mol

CCC1=[C:1](CS)[CH:2]1[OH:3]>>CCC1=[CH:2][C:1]1(CS)[OH:3]
broken C2-O3; formed C1-O3
activation energy 54.0 ± 0.6 kcal/mol; energy change -1.4 ± 0.6 kcal/mol

CCC1=C([CH2:1]S)[CH:2]1[OH:3]>>CCC1=[CH:2]C/1=[CH:1]/S.[OH2:3]
broken C1-H4, C2-O3; formed O3-H4
activation energy 61.6 ± 0.6 kcal/mol; energy change 17.5 ± 0.6 kcal/mol

CCC1=C([CH2:1]S)[CH:2]1[OH:3]>>CCC1=[CH:2]C/1=[CH:1]\S.[OH2:3]
broken C1-H4, C2-O3; formed O3-H4
activation energy 62.1 ± 0.6 kcal/mol; energy change 17.9 ± 0.6 kcal/mol

C[CH2:1]C1=C(CS)[CH:2]1[OH:3]>>C/[CH:1]=C1C(CS)=[CH:2]\1.[OH2:3]
broken C1-H4, C2-O3; formed O3-H4
activation energy 64.2 ± 0.6 kcal/mol; energy change 22.6 ± 0.6 kcal/mol

---

C[C@@H:1]1N=N[C@@H:2](C)[C:3](=C=C=N)[O:4]1>>C/[CH:1]=N\N=[CH:2]\C.N=C=C=[C:3]=[O:4]
broken C1-O4, C2-C3
activation energy 50.8 ± 0.8 kcal/mol; energy change -2.3 ± 0.8 kcal/mol

C[C@@H:3]1N=N[C@@H:2]([CH3:1])OC1=C=C=N>>C[C:3]1=NN=[CH:2]OC1=C=C=N.[CH4:1]
broken C1-C2, C3-H4; formed C1-H4
activation energy 66.4 ± 0.8 kcal/mol; energy change 2.4 ± 0.8 kcal/mol

C[C@@H:1]1N=N[C@@H:2]([CH3:3])C(=C=C=N)O1>>C[C:1]1=NN=[CH:2]C(=C=C=N)O1.[CH4:3]
broken C1-H4, C2-C3; formed C3-H4
activation energy 66.5 ± 0.8 kcal/mol; energy change 1.6 ± 0.8 kcal/mol

---

C[CH:2](C)/C=C\c1cccc[cH:1]1>>C[C:2](C)=C/C=C1/C=CC=C[CH2:1]1
broken C2-H3; formed C1-H3
activation energy 52.1 ± 0.5 kcal/mol; energy change 23.7 ± 0.4 kcal/mol

CC(/[CH:2]=C\c1cccc[cH:1]1)[CH3:3]>>C[C@H]1[CH2:2]C=C2C=CC=C[C@H:1]2[CH2:3]1
broken C3-H4; formed C1-C3, C2-H4
activation energy 87.8 ± 2.0 kcal/mol; energy change 9.4 ± 0.5 kcal/mol

---

C=C(C)[C:1](OC)([SH:2])[SH:3]>>C=C(C)[C:1](OC)=[S:2].[SH2:3]
broken C1-S3, S2-H4; formed S3-H4
activation energy 34.2 ± 0.6 kcal/mol; energy change -0.9 ± 0.6 kcal/mol

C=C(C)[C:1](S)([SH:2])[O:3]C>>C=C(C)[C:1](S)=[S:2].C[OH:3]
broken C1-O3, S2-H4; formed O3-H4
activation energy 36.5 ± 0.6 kcal/mol; energy change 4.9 ± 0.6 kcal/mol

CC(=[CH2:1])[C:2](S)(S)[O:3][CH3:4]>>CC([CH3:1])=[C:2](S)S.[O:3]=[CH2:4]
broken C2-O3, C4-H5; formed C1-H5
activation energy 48.0 ± 0.6 kcal/mol; energy change 7.5 ± 0.6 kcal/mol

COC(S)([C:2](C)=[CH2:1])[SH:3]>>COC1(S)[C:2](C)([CH3:1])[S:3]1
broken S3-H4; formed C1-H4, C2-S3
activation energy 48.4 ± 0.6 kcal/mol; energy change -8.4 ± 0.6 kcal/mol

C=[C:1](C)[C:2](S)(OC)[SH:3]>>C=[CH:1]C.CO[C:2](S)=[S:3]
broken C1-C2, S3-H4; formed C1-H4
activation energy 75.9 ± 0.6 kcal/mol; energy change 5.1 ± 0.6 kcal/mol

C[C:2](C(S)(S)O[CH3:3])=[CH2:1]>>C[C:2]1([CH3:1])C(S)(S)O[CH2:3]1
broken C3-H4; formed C1-H4, C2-C3
activation energy 95.1 ± 0.6 kcal/mol; energy change -5.0 ± 0.6 kcal/mol

---

FC(F)[C:1]1=[CH:2]N1.O=[C:3]=C=[N:4]CF>>[O-][C:3]1=C=[N+:4](CF)[C@@H:2]2N[C@@:1]21C(F)F
formed C1-C3, C2-N4
activation energy -2.1 ± 0.8 kcal/mol; energy change -64.3 ± 0.8 kcal/mol

FC(F)[C:1]1=[CH:2]N1.O=[C:3]=[C:4]=NCF>>O=[C:3]1[C@@H:2]2N[C@:1]2(C(F)F)/[C:4]1=N\CF
formed C1-C4, C2-C3
activation energy -1.6 ± 0.9 kcal/mol; energy change -91.2 ± 0.8 kcal/mol

FC(F)C1=[CH:1][NH:2]1.O=C=[C:3]=[N:4]CF>>O=C=[CH:3][N:4](CF)[CH:1]1C(C(F)F)=[N:2]1
broken N2-H5; formed C1-N4, H5-C3
activation energy 3.9 ± 0.9 kcal/mol; energy change -73.5 ± 0.8 kcal/mol

---

CCN[C@@H:1]([C@H](C)[OH:3])[O:2]C>>CCN[C@H:1]1[C@H](C)[O:3]1.C[OH:2]
broken C1-O2, O3-H4; formed C1-O3, O2-H4
activation energy 46.2 ± 0.6 kcal/mol; energy change 28.7 ± 0.6 kcal/mol

CC[NH:1][C@H:2](OC)[C@H:3](C)O>>CC/[N:1]=[CH:2]/OC.C[CH2:3]O
broken N1-H4, C2-C3; formed C3-H4
activation energy 103.3 ± 0.6 kcal/mol; energy change 14.0 ± 0.6 kcal/mol

---

O=C(O)[CH2:3]/[CH:2]=[CH:1]\c1ccccc1>>O=C(O)[C@@H:3]1[C@H:1](c2ccccc2)[CH2:2]1
broken C3-H4; formed C1-C3, C2-H4
activation energy 61.3 ± 0.5 kcal/mol; energy change 5.1 ± 0.5 kcal/mol

O=[C:2]([CH2:1]/C=C\c1ccccc1)[OH:3]>>C(=C/[CH3:1])/c1ccccc1.O=[C:2]=[O:3]
broken C1-C2, O3-H4; formed C1-H4
activation energy 74.0 ± 0.5 kcal/mol; energy change -5.7 ± 0.5 kcal/mol

---

C[C@@:1]1([Br:2])[C@@H:3]2NC(=O)[C@H:4]12>>C[C:1]1=[CH:4]C(=O)N[CH:3]1[Br:2]
broken C1-Br2, C3-C4; formed Br2-C3
activation energy 23.4 ± 2.1 kcal/mol; energy change -40.4 ± 0.6 kcal/mol

C[C@@]1(Br)[C@@H:1]2[NH:2][C:3](=O)[C@H:4]12>>CC(Br)([CH:1]=[NH:2])[CH:4]=[C:3]=O
broken C1-C4, N2-C3
activation energy 31.0 ± 0.6 kcal/mol; energy change -4.6 ± 0.6 kcal/mol

C[C@]1(Br)[C@H]2C(=[O:2])[NH:1][C@H]21>>C[C@]1(Br)[C@H]2C([OH:2])=[N:1][C@H]21
broken N1-H3; formed O2-H3
activation energy 68.5 ± 0.6 kcal/mol; energy change 20.4 ± 0.6 kcal/mol

C[C@@]1(Br)[C@@H]2[NH:1][C:2](=O)[C@@H:3]21>>C[C@@]1(Br)[C@H]([N:1]=[C:2]=O)[CH2:3]1
broken N1-H4, C2-C3; formed C3-H4
activation energy 103.4 ± 0.6 kcal/mol; energy change -13.5 ± 0.6 kcal/mol

---

O=C[CH:1]1[O:2]C=C[CH2:3][O:4]1>>C(C=[CH2:3])=[O:2].O=C[CH:1]=[O:4]
broken C1-O2, C3-O4
activation energy 32.2 ± 0.3 kcal/mol; energy change 14.6 ± 0.3 kcal/mol

O=[CH:1]C1OC[CH:3]=[CH:2]O1>>O=[C:1]1[C@H]2OC[C@@H:3]1[CH2:2]O2
broken C1-H4; formed C1-C3, C2-H4
activation energy 61.5 ± 0.3 kcal/mol; energy change -6.5 ± 0.4 kcal/mol

O=[CH:1]C1OC[CH:3]=[CH:2]O1>>O=[C:1]1[C@H]2OC[CH2:3][C@@H:2]1O2
broken C1-H4; formed C1-C2, C3-H4
activation energy 82.5 ± 0.3 kcal/mol; energy change 5.8 ± 0.3 kcal/mol

O=[CH:1][CH:2]1OC=CC[O:3]1>>O=[C:1]=[CH:2]O/C=C\C[OH:3]
broken C1-H4, C2-O3; formed O3-H4
activation energy 88.2 ± 0.3 kcal/mol; energy change 26.9 ± 0.3 kcal/mol

---

Cc1cs[c:3](O[B-:2]2(CO)C[C:1]2=N)[nH+]1>>CC1=CS[C:3]2(N1)O[B:2](CO)C[C:1]2=N
broken C1-B2; formed C1-C3
activation energy 21.9 ± 0.9 kcal/mol; energy change -36.7 ± 0.9 kcal/mol

---

NC/C(=[N:1]\CCl)[O:2][CH:3](N)[NH2:4]>>NCC([NH:1]CCl)=[O:2].N[CH:3]=[NH:4]
broken O2-C3, N4-H5; formed N1-H5
activation energy 10.4 ± 0.7 kcal/mol; energy change -8.8 ± 0.7 kcal/mol

NC(N)O/C(=N/[CH2:2][Cl:3])[CH2:1]N>>NC(N)O/C(N=[CH2:2])=[CH:1]\N.[ClH:3]
broken C1-H4, C2-Cl3; formed Cl3-H4
activation energy 37.4 ± 0.7 kcal/mol; energy change 19.2 ± 0.7 kcal/mol

NC(N)O/C(=N/[CH2:3]Cl)[CH2:2][NH2:1]>>NC(N)OC(/N=[CH:3]/Cl)=[CH2:2].[NH3:1]
broken N1-C2, C3-H4; formed N1-H4
activation energy 66.0 ± 0.7 kcal/mol; energy change 19.2 ± 0.7 kcal/mol